Computed reactant, transition state and product (gas phase, electronic energies; from a machine-learned potential, ±0.6 kcal/mol)

CC1(C#N)OCCO1 → C#N.C=C1OCCO1 (loss of hydrogen cyanide)

Start (Å)
C 0.96 1.03 0.97
O 0.88 -0.37 0.70
C -0.21 -0.52 -0.17
C -0.12 -1.82 -0.93
O -0.15 0.58 -1.04
C 0.26 1.69 -0.24
C -1.48 -0.42 0.64
N -2.44 -0.31 1.27
H 0.44 1.26 1.90
H 2.01 1.29 1.06
H -1.00 -2.44 -0.79
H -0.01 -1.60 -1.99
H 0.75 -2.37 -0.58
H 0.93 2.29 -0.84
H -0.60 2.28 0.06

Saddle point (Å), 45.9 kcal/mol above the start
C 0.86 1.04 1.04
O 1.04 -0.33 0.61
C 0.48 -0.49 -0.55
C 0.12 -1.75 -1.04
O 0.06 0.61 -1.11
C 0.17 1.70 -0.15
C -2.02 -1.05 0.56
N -2.04 -0.03 1.14
H 0.22 1.01 1.92
H 1.84 1.44 1.26
H -0.99 -1.70 -0.38
H -0.13 -1.79 -2.09
H 0.70 -2.58 -0.64
H 0.75 2.48 -0.62
H -0.84 2.01 0.08

Product (Å), 16.6 kcal/mol from the start
C 0.98 1.00 0.89
O 0.86 -0.41 0.63
C 0.55 -0.57 -0.68
C 0.50 -1.75 -1.29
O 0.28 0.62 -1.27
C 0.16 1.61 -0.23
C -2.14 -0.78 0.96
N -2.55 0.08 1.61
H 0.57 1.19 1.88
H 2.03 1.28 0.85
H -1.73 -1.55 0.34
H 0.21 -1.79 -2.33
H 0.81 -2.63 -0.77
H 0.57 2.54 -0.61
H -0.88 1.73 0.04

Changing bonds at start, saddle and product (Å; atoms numbered as listed): C3-C7 1.50, 2.80, 3.16; C4-H11 1.09, 1.29, 2.77; C7-H11 2.52, 1.54, 1.07